Isomers, calculated energies in kcal/mol (gas phase, no zero-point energy; best shapes found; machine-learned potential, ±0.5 kcal/mol)

isomer,energy
C=C(N)C(=O)SN,0.0
C=C(N)C(=S)ON,38.8
C=C=C(ON)SN,80.5
C=C/C(O[NH-])=[S+]/N,85.3
CC1=C(ON)S1=N,108.3

isomer,energy
C=C(C)C(O)CC,0.0
CCC1OC1(C)C,6.7
CC[C@@H]1C[C@@]1(C)O,7.5